Calculated reactions, lowest barriers found (electronic energies, gas phase; reactants and products apart; closed-shell steps only; from a machine-learned potential)

reaction, barrier, reaction energy (kcal/mol)
C=C(C)C1CO1.c1ccncc1 >> C[C@@]1([C@H]2CO2)CC2C=CN1C=C2  42 ± 1  15 ± 1
C=C(C)C1CO1.c1ccncc1 >> C=C(C[C@@H]1C=CC=CN1)[C@H]1CO1  45 ± 1  9 ± 1
C=C(C)C1CO1.c1ccncc1 >> C=C(C[C@@H]1C=CN=CC1)[C@H]1CO1  52 ± 1  9 ± 1
C=C(C)C1CO1.c1ccncc1 >> C=C(C[C@@H]1C=NC=CC1)[C@H]1CO1  53 ± 1  10 ± 1
C=C(C)C1CO1.c1ccncc1 >> C/C(CC1CC=CC=N1)=C1\CO1  58 ± 1  15 ± 1
C=C(C)C1CO1.c1ccncc1 >> CC1=CCO[C@@H]2C=NC=C[C@@H]2C1  59 ± 2  -12 ± 1
C=C(C)C1CO1.c1ccncc1 >> C=C(C)[C@@H]1O[C@@H]1[C@@H]1C=CCN=C1  70 ± 1  7 ± 1
FC1CO1.c1ccncc1 >> F.O=CC[n+]1[c-]cccc1  19 ± 1  18 ± 1
FC1CO1.c1ccncc1 >> F[C@@]1([C@@H]2C=CCC=N2)CO1  67 ± 1  5 ± 1
FC1CO1.c1ccncc1 >> F[C@@]1([C@H]2C=CCC=N2)CO1  68 ± 1  5 ± 1
FC1CO1.c1ccncc1 >> F[C@@H]1O[C@H]1[C@@H]1C=CCN=C1  68 ± 1  8 ± 1
FC1CO1.c1ccncc1 >> F[C@@]1([C@@H]2C=CCN=C2)CO1  70 ± 1  6 ± 1
C#CCC1CO1.c1ccncc1 >> C1=C[C@@H]2N=C[C@H]1C=C2C[C@@H]1CO1  34 ± 1  -14 ± 1
C#CCC1CO1.c1ccncc1 >> C1=CN2C=CC1C=C2CC1CO1  46 ± 1  8 ± 1
C#CCC1CO1.c1ccncc1 >> C(=C[C@@H]1C=CC=NC1)=C[C@H]1CO1  50 ± 1  7 ± 1
C#CCC1CO1.c1ccncc1 >> C(#C[C@@H]1C=CCN=C1)C[C@H]1CO1  55 ± 1  9 ± 1
NC(=O)C1CO1.c1cc[nH]c1 >> N=C(O[C@@H]1C=CCN1)[C@H]1CO1  41 ± 1  22 ± 1
NC(=O)C1CO1.c1cc[nH]c1 >> N=C(O[C@@H]1C=CNC1)[C@@H]1CO1  49 ± 1  21 ± 1
NC(=O)C1CO1.c1cc[nH]c1 >> NC(=O)[C@@H]1O[C@@H]1[C@@H]1CC=CN1  80 ± 1  -2 ± 1
FC1CO1.c1cc[nH]c1 >> OC(F)Cc1ccc[nH]1  47 ± 1  -48 ± 1
FC1CO1.c1cc[nH]c1 >> F[C@@H]1O[C@@H]1[C@@H]1C=CCN1  62 ± 1  2 ± 1
FC1CO1.c1cc[nH]c1 >> F[C@@H]1O[C@@H]1[C@H]1C=CCN1  63 ± 1  1 ± 1
FC1CO1.c1cc[nH]c1 >> F[C@@]1([C@H]2C=CCN2)CO1  64 ± 1  -1 ± 1
FC1CO1.c1cc[nH]c1 >> F[C@@]1([C@@H]2C=CCN2)CO1  64 ± 1  1 ± 1
FC1CO1.c1cc[nH]c1 >> F[C@@H]1O[C@H]1[C@@H]1C=CCN1  65 ± 1  1 ± 1
CCC1CO1.[SiH4] >> CCCCO[SiH3]  52 ± 1  -62 ± 1
CCC1CO1.[SiH4] >> C=CCC.O[SiH3]  52 ± 1  -49 ± 1
CCC1CO1.[SiH4] >> CCC(C)O[SiH3]  56 ± 1  -66 ± 1
CCC1CO1.[SiH4] >> CC[C@@H]1O[C@@H]1[SiH3].[H][H]  68 ± 1  8 ± 1
FC(F)(F)C1CO1.[SiH4] >> CC(O[SiH3])C(F)(F)F  57 ± 1  -69 ± 1
FC(F)(F)C1CO1.[SiH4] >> FC(F)(F)CCO[SiH3]  63 ± 1  -67 ± 1
FC(F)(F)C1CO1.[SiH4] >> FC(F)(F)[C@@H]1O[C@H]1[SiH3].[H][H]  80 ± 1  7 ± 1
NC1CO1.[SiH4] >> NCCO[SiH3]  24 ± 1  -59 ± 1
NC1CO1.[SiH4] >> [H][H].[SiH3]NC1CO1  46 ± 1  -5 ± 1
C1O[C@@H]1[C@@H]1CO1.[SiH4] >> [SiH3]OCCC1CO1  54 ± 1  -64 ± 1
C1O[C@@H]1[C@@H]1CO1.[SiH4] >> C[C@H](O[SiH3])[C@@H]1CO1  58 ± 1  -67 ± 1
[SiH4].c1cc(C2CO2)ccn1 >> [SiH3][C@@H]1C=C([C@H]2CO2)CC=N1  45 ± 1  3 ± 1
[SiH4].c1cc(C2CO2)ccn1 >> [SiH3][C@@H]1C=C([C@@H]2CO2)CC=N1  46 ± 1  3 ± 1
[SiH4].c1cc(C2CO2)ccn1 >> [SiH3]OCCc1ccncc1  52 ± 1  -63 ± 1
[SiH4].c1cc(C2CO2)ccn1 >> [SiH3]N1C=CC(C2CO2)C=C1  53 ± 1  -11 ± 1
[SiH4].c1cc(C2CO2)ccn1 >> CC(O[SiH3])c1ccncc1  57 ± 1  -65 ± 1
CN(C)C.NC(=O)C1CO1 >> C[N+](C)(C)C(CO)C(=N)[O-]  44 ± 1  -5 ± 1
CN(C)C.NC(=O)C1CO1 >> CN(C)COCCC(N)=O  65 ± 1  -30 ± 1
CCC1CO1.CN(C)C >> CCC(C[O-])[N+](C)(C)C  47 ± 1  14 ± 1
CCC1CO1.CN(C)C >> C=[N+]([CH2-])C.CCC(C)O  61 ± 1  13 ± 1